Lowest calculated barriers found (gas phase, electronic energies; reactants and products apart; closed-shell steps only; from a machine-learned potential, ±3 kJ/mol)

# CN/N=C(\Cl)CC(=C=S)CN

| product | barrier (kJ/mol) | reaction energy (kJ/mol) |
|---|---|---|
| CN/N=C1/CC(=C=S)CN1.Cl | 117 | 8 |
| CNN/C(Cl)=C/C(=C=S)CN | 285 | 55 |
| C/N=N/[C@@]1(Cl)C[C@@]1(C=S)CN | 296 | 49 |

# C1=NCNON1.C=CCPCC

| product | barrier (kJ/mol) | reaction energy (kJ/mol) |
|---|---|---|
| CCP/C=C/CC1NCNON1 | 150 | -59 |
| CCPCCCC1N=CNON1 | 161 | -100 |
| C1=NONCN1.C=CCPCC | 259 | -27 |

# C#CC(=O)F.C=C/N=C(/C)N

| product | barrier (kJ/mol) | reaction energy (kJ/mol) |
|---|---|---|
| C=C=NC(C)(N)C(=C)C(=O)F | 153 | -107 |
| C=CN(/C=C/C(=O)F)C(C)=N | 173 | -181 |
| C=C/N=C(\N)CC=C=C(O)F | 290 | -11 |

# BOC(C)(F)C(=C)C

| product | barrier (kJ/mol) | reaction energy (kJ/mol) |
|---|---|---|
| C=C(C)/C(C)=[O+]/[BH2-]F | 97 | -35 |
| C=C(C)/C(C)=[O+]\[BH2-]F | 98 | -14 |
| C[C@@H]1CBO[C@@]1(C)F | 125 | -128 |
| CC1=CBOC1(C)F.[H][H] | 157 | 4 |
| B=O.CC(C)=C(C)F | 176 | -15 |
| C=C1CBOC1(C)F.[H][H] | 188 | 32 |
| BOC(=C)C(=C)C.F | 237 | 69 |

# CC/C(=N/C)C(C)C

| product | barrier (kJ/mol) | reaction energy (kJ/mol) |
|---|---|---|
| C/C=C(/NC)C(C)C | 269 | 10 |
| C.C=N/C(=C\C)CC | 363 | 79 |

# CC12CN1C2=N.NCC/N=N/N

| product | barrier (kJ/mol) | reaction energy (kJ/mol) |
|---|---|---|
| CC1(C(=N)NCC/N=N/N)CN1 | 104 | -207 |